Substitution at carbon, calculated reaction energy (gas phase, electronic energies; relative to the pair in contact; products in contact; closed-shell steps only; ±0.7 kcal/mol)

(reaction energy; kcal/mol)
C=CCOCOC.[Cl-] | C=CC[O-].COCCl | 36
COCOCSC.[Cl-] | CSCOCCl.C[O-] | 50
COCOCc1cccs1.C[O-] | COC.[O-]COCc1cccs1 | -3
COCOCP(C)C.[Br-] | COCBr.CP(C)C[O-] | 41
COCOCCC(C)=O.[Br-] | CC(=O)CCOCBr.C[O-] | 49
COCOCS(C)=O.C[O-] | COCOCOC.CS[O-] | -14
COCOCC(C)C.[Br-] | CC(C)CBr.COC[O-] | 40
COCOCCF.[Br-] | COCBr.[O-]CCF | 40
COCOC[N+](=O)[O-].[Br-] | COCBr.O=[N+]([O-])C[O-] | 29
COCOCc1ccc(C#N)cc1.[Cl-] | CCl.N#Cc1ccc(COC[O-])cc1 | 31